Isomers by computed energy, kcal/mol (gas phase, no zero-point energy; best shapes found)

BrC1OC=C[SiH2]1  0.0
BrC1=[SiH]CCO1  28.0 ± 0.4
BrC1=[O+][CH-]C[SiH2]1  47.8 ± 0.4
C=COC(=[SiH2])Br  48.6 ± 0.4

c1cn[nH]c1  0.0
C1=N[C@@H]2N[C@H]12  67.1 ± 0.3
C1=CN2NC12  81.6 ± 0.3

CC(=O)/C=C/C=C/OC(F)(F)F  0.0
CC(=O)C1C=C(OC(F)(F)F)C1  11.2 ± 0.8
CC(=O)[C@H]1[C@H]2[C@H](OC(F)(F)F)[C@@H]12  30.4 ± 0.8

COC1C=C(CC(C)=O)C1  0.0
CO[C@@H]1[C@H]2[C@H](CC(C)=O)[C@@H]12  19.4 ± 0.4
COCC1C=C1CC(C)=O  25.8 ± 0.4

S=C=CC1=CC1  0.0
SC#CC1=CC1  13.9 ± 0.4
SC=C=C1C=C1  21.4 ± 0.4

C=C/C=C\C=C\S(C)(=O)=O  0.0
C=C/C=C\C=C/S(C)(=O)=O  2.8 ± 0.7
C/C=C\C1=CC1S(C)(=O)=O  27.0 ± 0.7
C=C[C@@H]1[C@@H]2[C@H]1[C@H]2S(C)(=O)=O  31.1 ± 0.7
C=CC1C2C1C2S(=C)(=O)O  78.0 ± 0.7
C=CC1C2C(=S(C)(=O)O)C12  85.9 ± 0.7

C[C@@H]1SC[C@H](C)S1  0.0
CC1SCCCS1  0.3 ± 0.5
C=CCSC(C)S  20.6 ± 0.5
C=CSCCCS  21.7 ± 0.5

COC(=S)CCCC(O)=S  0.0
CCCC(=O)SC(=S)OC  3.8 ± 0.7
COC(=S)SC1(O)CCC1  16.0 ± 0.7

[CH2-][S+](Br)/C=C\C#N  0.0
BrC1C=C=NCS1  5.9 ± 0.5
BrC1C[C]N=CS1  17.9 ± 0.5

CN(C)/C=C\C=C\c1ccc(Cl)cc1  0.0
CN(C)C1C=C(c2ccc(Cl)cc2)C1  10.2 ± 1.0
CN(C)[C@@H]1[C@@H]2[C@@H](c3ccc(Cl)cc3)[C@@H]21  28.4 ± 1.0
CN(C)CC1=CC1c1ccc(Cl)cc1  36.5 ± 1.0